Calculated reaction energies (gas phase, no zero-point energy; relative to separate molecules; products apart, ions in contact; closed-shell steps only; machine-learned potential)

# C[N+]1=CO[C@]2([BH2-]1)N[C@@H]2S

| product | reaction energy (kcal/mol) | kind |
|---|---|---|
| C[N+]1=COC(N)(C=S)[BH2-]1 | -18 ± 1 |  |
| CN1B[C@]2(N[C@@H]2S)OC1 | -11 ± 1 | hydrogen shift |
| C[N+]1=COC2([BH2-]1)C=N2.S | 28 ± 1 | loss of hydrogen sulfide |
| C[n+]1[bH-]c(C(N)S)oc1 | -19 ± 1 |  |

# CC(C)N(C)F.CC1[BH-]2C=[N+]21

| product | reaction energy (kcal/mol) | kind |
|---|---|---|
| CC/N=C\[BH-]1CC(C)[N+]1(C)F | -37 ± 1 |  |

# COC#C[C@H]1N[C@H]2[C@H](F)[C@H]21

| product | reaction energy (kcal/mol) | kind |
|---|---|---|
| COC#C[C@H]1N=C[C@H]1CF | -17 ± 1 |  |

# CN1OCNC(N)=C1[SiH2]F

| product | reaction energy (kcal/mol) | kind |
|---|---|---|
| C/N=C(\[SiH2]F)C(=N)N.C=O | -17 ± 1 | retro-[4+2] cycloaddition |
| C=N/C(N)=C(/[SiH2]F)N(C)O | 13 ± 1 |  |

# NCCC(=O)C(=O)Cl

| product | reaction energy (kcal/mol) | kind |
|---|---|---|
| O=C1CCNC1(O)Cl | -8 ± 1 |  |
| C=C(O)C(=O)Cl.C=N | 26 ± 1 |  |
| NC/C=C(\O)C(=O)Cl | 2 ± 1 |  |

# C=C[C@](C)(F)[C@@H](N)C(=O)CC

| product | reaction energy (kcal/mol) | kind |
|---|---|---|
| C=CC(=C)C(N)C(=O)CC.F | 14 ± 1 | loss of hydrogen fluoride |
| CCC(=O)[C@@]1(N)[C@H](C)[C@]1(C)F | 5 ± 1 |  |
| CCC(=O)[C@@H]1N[C@@H](C)[C@]1(C)F | 2 ± 1 |  |
| C=C=C(C)C(N)C(=O)CC.F | 26 ± 1 | loss of hydrogen fluoride |
| C[C@H]1[C@H](C)C(=O)[C@H](N)[C@@]1(C)F | -21 ± 1 |  |
| C=CC(C)(F)C=N.CCC=O | 27 ± 1 |  |

# CNSC.N=CC=C=CO

| product | reaction energy (kcal/mol) | kind |
|---|---|---|
| C/N=[S+]/C.[NH-]/C=C\C=C\O | 8 ± 2 | hydrogen transfer between molecules |

# CC(=O)C(CF)C(=S)C(C)C

| product | reaction energy (kcal/mol) | kind |
|---|---|---|
| CC(C)C1=C(CF)C(C)(O)S1 | 10 ± 1 |  |
| C=C(C(C)=O)C(=S)C(C)C.F | 11 ± 1 | loss of hydrogen fluoride |
| CC(C)[C@H]1SCC(=O)[C@H]1CF | -10 ± 1 |  |
| C=CC.CC(=O)C(C=S)CF | 30 ± 1 | loss of propene |
| C=C(O)C(CF)C(=S)C(C)C | 13 ± 1 | [1,3] hydrogen shift |
| CC(C)=C1SO[C@H](C)[C@@H]1CF | 12 ± 1 |  |

# CB(C)CCS.CBC(C)=C=O

| product | reaction energy (kcal/mol) | kind |
|---|---|---|
| CB/C(C)=C(/C)OB(C)CCS | -34 ± 1 |  |
| C/[BH-]=C(C)/C(O)=[S+]\CCB(C)C | -7 ± 1 | addition |
| C.CBC(=C=O)CB(C)CCS | -2 ± 1 |  |
| CB[C@H](C)C(=O)[C@@H](CS)B(C)C | -12 ± 1 | addition |

# CC(C)/C=C1/CCOP(C)C1

| product | reaction energy (kcal/mol) | kind |
|---|---|---|
| C=POCCC(=C)CC(C)C | 26 ± 1 |  |
| C=C1CCOP(C)C1C(C)C | 5 ± 1 | [1,3] shift of a group |
| C=C(C=C(C)C)CCOPC | 25 ± 1 |  |
| C=C/C(=C/C(C)C)CP(C)O | 8 ± 1 |  |
| C.C/C=C/C1=CP(C)OCC1 | 16 ± 1 | loss of methane |
| CPC/C(=C\C(C)C)CC=O | 23 ± 1 |  |

# ONC1=NCNC1

| product | reaction energy (kcal/mol) | kind |
|---|---|---|
| O/N=C1\CNCN1 | -5 ± 1 | [1,3] hydrogen shift |
| C=NC(C=N)NO | 20 ± 1 |  |
| C=NCC(=N)NO | 9 ± 1 |  |

# C=C(F)/N=C(/C)NO

| product | reaction energy (kcal/mol) | kind |
|---|---|---|
| C/C(F)=N\C(C)=N\O | -16 ± 1 | [1,5] hydrogen shift |
| CC(=N)/N=C(/F)CO | -41 ± 1 | [1,5] shift of a group |
| C=C(F)NC(=C)NO | 11 ± 1 | [1,3] hydrogen shift |